Calculated reaction energies (gas phase, electronic energies; reactants and products apart; closed-shell steps only; from a machine-learned potential)

C=C(C)[C@]1(C)N[C@@](C)(F)[C@H]1C

| product | reaction energy (kJ/mol) |
|---|---|
| C=C(C)[C@]1(C)N=C(C)[C@H]1C.F | +60 ± 3 |
| C=C(C)[C@H](C)N1[C@H](C)[C@]1(C)F | +71 ± 3 |

C[Si](C)(C)C#N.NO

| product | reaction energy (kJ/mol) |
|---|---|
| C.C[Si](C)(C#N)NO | -45 ± 2 |
| C[Si](C)(C)C(=N)ON | +1 ± 2 |
| C.C[Si](C)(C#N)ON | -100 ± 2 |
| C[Si](C)(C)C(=N)NO | -6 ± 2 |

NCC1CO/C1=C(/F)Cl

| product | reaction energy (kJ/mol) |
|---|---|
| C=N.FC(Cl)C1=CCO1 | +112 ± 3 |
| C=C1CO/C1=C(/F)Cl.N | +67 ± 3 |
| NC[C@H]1C=[O+][C-]1[C@H](F)Cl | +186 ± 3 |
| C=N.F/C(Cl)=C1\CCO1 | +102 ± 3 |

COC#COC#CO

| product | reaction energy (kJ/mol) |
|---|---|
| CO/C=C1\OC1=C=O | -178 ± 2 |

C=COC.N#CF

| product | reaction energy (kJ/mol) |
|---|---|
| COC(F)CC#N | -214 ± 2 |
| CO/C=C/C(=N)F | -163 ± 2 |
| COC(C#N)CF | -158 ± 2 |
| C/N=C(/F)CC=O | -184 ± 2 |

CO.N#Cc1ccc(C(F)(F)F)cc1

| product | reaction energy (kJ/mol) |
|---|---|
| COC(=N)c1ccc(C(F)(F)F)cc1 | -59 ± 4 |
| CO[C@@]1(C#N)C=C[C@H](C(F)(F)F)C=C1 | +92 ± 4 |

CC1(C)SNN=CC1=C=O

| product | reaction energy (kJ/mol) |
|---|---|
| C[C@]12C[C@@]1(C=O)C=NNS2 | +43 ± 3 |
| CC1(C)C(=C=O)C=N[NH+]1[S-] | +88 ± 3 |
| CC(C)=S.N=NC=C=C=O | +225 ± 3 |
| CC1(C)SN=NC=C1C=O | +5 ± 3 |
| CC1(C)SN=N[C@H]2C(=O)[C@H]21 | +108 ± 3 |
| CC1(C)SN=NC2C(O)=C21 | +187 ± 3 |

N.N#CCCO

| product | reaction energy (kJ/mol) |
|---|---|
| N=C(N)CCO | -48 ± 2 |
| N.N=C=CCO | +113 ± 2 |